Lowest calculated barriers found (gas phase, no zero-point energy; products apart; closed-shell steps only; ±0.7 kcal/mol)

reactant: CSC1(N)C(=O)CN1C
product: CN1CC(=O)C1=N.CS
barrier: 38.0 kcal/mol
reaction energy: 12.9 kcal/mol

reactant: CSC1(N)C(=O)CN1C
product: C=NC/C(O)=C(/N)SC
barrier: 43.7 kcal/mol
reaction energy: -0.3 kcal/mol

reactant: CSC1(N)C(=O)CN1C
product: C=NC.CS[C]N.[C-]#[O+]
barrier: 61.2 kcal/mol
reaction energy: 43.3 kcal/mol


reactant: C=CC(OC(=O)CC#N)c1ccco1
product: C=C[C@@H]1O/C(=C/C#N)O[C@]12CC=CO2
barrier: 58.7 kcal/mol
reaction energy: 16.7 kcal/mol


reactant: C=CC(OC(C)=O)c1ccc(C(F)(F)F)cc1
product: C=C=O.C=CC(O)c1ccc(C(F)(F)F)cc1
barrier: 78.8 kcal/mol
reaction energy: 39.7 kcal/mol